Calculated start, saddle point and product (gas phase, electronic energies; ±0.7 kcal/mol)

C=CC(CC)OC(=O)CS → CC/C=C\COC(=O)CS ([3,3] sigmatropic shift)

22
reactant, positions in Å
C 0.127 -2.382 0.597
C -0.312 -1.632 -0.410
C 0.257 -0.312 -0.839
O -0.810 0.684 -0.866
C -1.345 1.070 0.299
O -0.975 0.710 1.386
C -2.521 1.984 0.042
C 1.494 0.183 -0.108
C 2.748 -0.539 -0.587
S -2.878 3.086 1.425
H -0.337 -3.330 0.823
H 0.949 -2.073 1.228
H -1.146 -1.978 -1.009
H 0.498 -0.383 -1.902
H -2.323 2.594 -0.834
H -3.380 1.351 -0.181
H 1.588 1.250 -0.314
H 1.365 0.081 0.966
H 3.628 -0.165 -0.065
H 2.685 -1.612 -0.410
H 2.903 -0.386 -1.654
H -2.531 2.203 2.368

22
transition state, 40.5 kcal/mol above the reactant
C -0.270 -1.526 0.896
C -0.166 -1.470 -0.481
C 0.588 -0.436 -1.023
O -0.562 1.157 -0.514
C -1.408 0.931 0.391
O -1.256 0.136 1.367
C -2.738 1.654 0.298
C 1.848 0.119 -0.445
C 3.051 -0.680 -0.947
S -3.137 2.558 1.816
H -0.996 -2.173 1.363
H 0.540 -1.203 1.527
H -0.950 -1.903 -1.085
H 0.461 -0.239 -2.081
H -2.692 2.389 -0.501
H -3.524 0.931 0.078
H 1.932 1.158 -0.756
H 1.814 0.113 0.642
H 3.974 -0.236 -0.578
H 3.007 -1.713 -0.611
H 3.093 -0.682 -2.037
H -2.927 1.522 2.635

22
product, -1.8 kcal/mol relative to the reactant
C -0.436 -0.895 0.888
C -0.269 -1.336 -0.528
C 0.725 -0.987 -1.348
O -0.455 1.717 0.367
C -1.490 1.207 0.710
O -1.632 -0.090 1.028
C -2.800 1.934 0.857
C 1.897 -0.107 -1.050
C 3.215 -0.862 -1.217
S -3.232 2.190 2.600
H -0.619 -1.743 1.543
H 0.414 -0.328 1.253
H -1.047 -1.992 -0.902
H 0.703 -1.398 -2.354
H -2.694 2.923 0.424
H -3.594 1.391 0.353
H 1.875 0.737 -1.743
H 1.822 0.320 -0.053
H 4.066 -0.213 -1.016
H 3.264 -1.710 -0.534
H 3.317 -1.247 -2.232
H -3.345 0.895 2.908

Bond lengths, start to saddle to product (Å; atoms in order): C3-O4 1.46, 2.03, 3.41; C1-O6 3.38, 1.99, 1.45